Easiest reactions found, calculated (gas phase, electronic energies; products apart; closed-shell steps only; machine-learned potential)

{"reactant": "C#C/C(=C/CC)C(C)=O", "reactions_kcal_mol": [{"product": "C#CC1=C(C)OC(C)C1", "barrier": 59.7, "reaction_energy": -5.4, "error": 0.4}, {"product": "C#C/C(=C(\\C)O)C1CC1", "barrier": 62.3, "reaction_energy": 13.6, "error": 0.4}, {"product": "C#C/C(=C/CC)C(=C)O", "barrier": 68.2, "reaction_energy": 12.3, "error": 0.4, "type": "[1,3] hydrogen shift"}, {"product": "C=C=C(/C=C/C)C(C)=O", "barrier": 75.6, "reaction_energy": -4.5, "error": 0.4, "type": "[1,5] hydrogen shift"}, {"product": "C=C=C(C(C)=O)C1CC1", "barrier": 76.4, "reaction_energy": 4.3, "error": 0.4}, {"product": "C=C=C=CCC.C=C=O", "barrier": 81.3, "reaction_energy": 36.6, "error": 0.4, "type": "loss of ketene"}]}
{"reactant": "CC1C(=O)SCNC1=S", "reactions_kcal_mol": [{"product": "CC1C(=O)SCN=C1S", "barrier": 36.1, "reaction_energy": 8.2, "error": 0.7, "type": "[1,3] hydrogen shift"}, {"product": "CC1=C(S)NCSC1=O", "barrier": 53.7, "reaction_energy": 8.1, "error": 0.6, "type": "[1,3] hydrogen shift"}, {"product": "C=NC(=S)C(C)C(O)=S", "barrier": 57.5, "reaction_energy": 28.3, "error": 0.7}, {"product": "C=NC(=S)C(C)C(=O)S", "barrier": 61.3, "reaction_energy": 25.4, "error": 0.7}, {"product": "CC(=C=O)C(=S)NCS", "barrier": 66.5, "reaction_energy": 19.8, "error": 0.6}, {"product": "CC(C=O)C(=S)NC=S", "barrier": 70.5, "reaction_energy": 16.8, "error": 0.7}, {"product": "C/C=C(/O)SCN=C=S", "barrier": 73.8, "reaction_energy": 26.4, "error": 0.6}, {"product": "CC1=C(O)SCNC1=S", "barrier": 75.6, "reaction_energy": 9.6, "error": 0.7, "type": "[1,3] hydrogen shift"}]}
{"reactant": "CC(=N/N)/C(N)=C(/C)Br", "reactions_kcal_mol": [{"product": "C/C(N=N)=C(\\N)C(C)Br", "barrier": 28.8, "reaction_energy": 2.9, "error": 0.7, "type": "[1,5] hydrogen shift"}, {"product": "C/C(Br)=C(\\N)[C-](C)[NH+]=N", "barrier": 67.6, "reaction_energy": 18.2, "error": 0.6, "type": "[1,2] hydrogen shift"}, {"product": "Br.C=C=C(N)/C(C)=N\\N", "barrier": 68.2, "reaction_energy": 34.8, "error": 0.7, "type": "loss of hydrogen bromide"}, {"product": "C=C(NN)/C(N)=C(/C)Br", "barrier": 69.4, "reaction_energy": 11.8, "error": 0.6, "type": "[1,3] hydrogen shift"}]}
{"reactant": "CCO/C(CN)=C(\\N)CF", "reactions_kcal_mol": [{"product": "C=C.NCC(=O)C(N)CF", "barrier": 47.1, "reaction_energy": 9.2, "error": 0.7, "type": "loss of ethylene"}, {"product": "C=C(OCC)/C(N)=C\\F.N", "barrier": 60.5, "reaction_energy": 15.3, "error": 0.7, "type": "loss of ammonia"}, {"product": "C=C(N)/C(=C/N)OCC.F", "barrier": 61.7, "reaction_energy": 3.8, "error": 0.7, "type": "loss of hydrogen fluoride"}, {"product": "C=N.CCO/C=C(\\N)CF", "barrier": 91.0, "reaction_energy": 22.2, "error": 0.7}, {"product": "NC[C@@]1([C@@H](N)CF)CCO1", "barrier": 99.8, "reaction_energy": 3.1, "error": 0.7}, {"product": "CCOC(=C=N)CN.CF", "barrier": 126.6, "reaction_energy": 36.3, "error": 0.7, "type": "loss of fluoromethane"}]}